Computed reactant, transition state and product (gas phase, electronic energies; machine-learned potential, ±1.3 kcal/mol)

CC1CON1CN → C/C=N\CN.C=O (retro-[2+2] cycloaddition)

Start (Å)
C -0.210 -0.972 1.501
C 0.378 0.352 1.057
C 1.788 0.241 0.490
O 1.257 0.317 -0.851
N -0.003 0.877 -0.287
C -1.103 0.243 -0.971
N -1.225 0.848 -2.288
H 0.001 -1.764 0.783
H -1.288 -0.909 1.648
H 0.240 -1.252 2.453
H 0.227 1.115 1.818
H 2.318 -0.695 0.658
H 2.430 1.095 0.706
H -1.999 0.465 -0.386
H -0.961 -0.846 -1.007
H -1.844 0.289 -2.860
H -0.316 0.821 -2.734

Saddle point (Å), 35 kcal/mol above the start
C -0.233 -1.034 1.327
C 0.445 0.262 0.903
C 1.911 0.054 0.564
O 1.940 -0.545 -0.689
N 0.006 0.909 -0.333
C -1.152 0.362 -0.957
N -1.511 1.185 -2.097
H -0.082 -1.818 0.588
H -1.303 -0.903 1.483
H 0.199 -1.368 2.271
H 0.335 1.007 1.699
H 2.468 -0.608 1.241
H 2.435 1.014 0.534
H -1.993 0.339 -0.253
H -0.930 -0.686 -1.213
H -2.164 0.694 -2.694
H -0.678 1.364 -2.642

Product (Å), -28 kcal/mol from the start
C -0.788 -1.044 1.560
C -0.267 0.347 1.348
C 2.402 -0.238 -0.255
O 2.021 -1.350 -0.523
N -0.319 1.016 0.266
C -0.953 0.397 -0.880
N -1.141 1.421 -1.896
H -0.223 -1.745 0.940
H -1.835 -1.118 1.268
H -0.692 -1.344 2.600
H 0.230 0.831 2.185
H 2.830 0.006 0.728
H 2.341 0.587 -0.980
H -1.933 -0.011 -0.620
H -0.324 -0.443 -1.205
H -1.381 0.996 -2.783
H -0.271 1.920 -2.022

Changing bonds at start, saddle and product (Å; atoms numbered as listed): C2–C3 1.52, 1.52, 3.17; O4–N5 1.49, 2.45, 3.42